[R]c1cccs1: computed barriers for 12 substituents R (gas phase, no zero-point energy; closed-shell steps only; lowest routes found; ±0.6 kcal/mol)

R = carbamoyl: NC(=O)c1cccs1 → NC(=O)C=C=CC=S

barrier, kcal/mol
c1csc(C2CC2)c1 → S=CC=C=CC1CC1: 77
Oc1cccs1 → OC=C=CC=S: 77
Sc1cccs1 → S=CC=C=CS: 78
NC(=O)c1cccs1 → NC(=O)C=C=CC=S: 105
FC(F)(F)Oc1cccs1 → FC(F)(F)OC=C=CC=S: 105
CC(=O)c1cccs1 → CC(=O)C=C=CC=S: 106
CC(=O)Oc1cccs1 → CC(=O)OC=C=CC=S: 107
FC(F)c1cccs1 → FC(F)C=C=CC=S: 109
COC(=O)c1cccs1 → COC(=O)C=C=CC=S: 110
Fc1cccs1 → FC=C=CC=S: 110
O=C(O)c1cccs1 → O=C(O)C=C=CC=S: 111
O=Cc1cccs1 → O=CC=C=CC=S: 111